Isomers, calculated energies in kJ/mol (gas phase, no zero-point energy; best shapes found)

C#CC1S[BH-]2S[N+]21C  0
BN(C)SC=C=C=S  7 ± 2
BN(C)SC(=S)C#C  13 ± 2
C#CC(=S)[N+]1(C)[BH2-]S1  80 ± 2

---

CC(=O)NCC#CS(C)(=O)=O  0
CC(=O)N1C/C1=C\S(C)(=O)=O  24 ± 3
C/C(O)=N/CC#CS(C)(=O)=O  58 ± 3
C=C=C(OC(C)=N)S(C)(=O)=O  58 ± 3
CC(=O)/[NH+]=C/C=C=S(C)(=O)[O-]  97 ± 9
CC(=O)NC=C=C=S(C)(=O)O  119 ± 3
C=S(=O)(O)C#CCNC(C)=O  198 ± 3
CC12NCC(=C=S(C)(=O)O1)O2  258 ± 3

---

CCc1ccc(O)o1  0
CCC#CCC(=O)O  45 ± 1
CCC#CC=C(O)O  114 ± 1
CCC1=C=CC(O)O1  282 ± 1

---

CCC#CCC(C)=O  0
CCC#CCCC=O  24 ± 1
C=C=C(CC)CC=O  30 ± 1
CCC#C/C=C\CO  64 ± 1
CCC#C/C=C/CO  65 ± 1
C=C=C(CC)OC=C  104 ± 1
CCC#CCC1CO1  118 ± 1

---

CC(C)=C=S  0
CC#CSC  57 ± 2
C=C[C]SC  184 ± 2

---

CC#CN(C)C  0
C=C[C]N(C)C  64 ± 2
C=[N+](C)/[C-]=C/C  113 ± 2